Easiest reactions found, calculated (gas phase, no zero-point energy; reactants and products apart; closed-shell steps only)

C#CC/C=C\C=O.C=[O+][O-]
1. C#CC[C@@H]1OOC[C@@H]1C=O; ΔE = -63 ± 1 kcal/mol, activation energy -2 ± 1 kcal/mol  ([3+2] cycloaddition)
2. O=C/C=C\CC1=CCOO1; ΔE = -80 ± 1 kcal/mol, activation energy 0 ± 1 kcal/mol  ([3+2] cycloaddition)
3. O=C/C=C\CC1=COOC1; ΔE = -78 ± 1 kcal/mol, activation energy 3 ± 1 kcal/mol  ([3+2] cycloaddition)

C=P(C)(C)C.NCc1ccco1
1. CP1(C)(C)CC2C=C(CN)OC21; ΔE = 5 ± 1 kcal/mol, activation energy 40 ± 1 kcal/mol  ([2+2] cycloaddition)
2. C=P(C)(C)CC1(CN)C=CCO1; ΔE = -2 ± 1 kcal/mol, activation energy 62 ± 1 kcal/mol  (addition)

CC(=O)OCN.O=[O+][O-]
1. CC(=O)OCNOOO; ΔE = -13 ± 1 kcal/mol, activation energy 28 ± 1 kcal/mol  (addition)

COC(=O)/C=C/C=O.NN
1. COC(=O)C(/C=C\O)NN; ΔE = -17 ± 1 kcal/mol, activation energy 15 ± 1 kcal/mol  (addition)

C=CC=O.NO
1. O/C=C\CNO; ΔE = -15 ± 1 kcal/mol, activation energy 13 ± 1 kcal/mol  (addition)
2. NOC/C=C\O; ΔE = -8 ± 1 kcal/mol, activation energy 25 ± 1 kcal/mol  (addition)
3. C=CC(O)NO; ΔE = -13 ± 1 kcal/mol, activation energy 30 ± 1 kcal/mol  (addition)
4. C=CC(O)ON; ΔE = -11 ± 1 kcal/mol, activation energy 37 ± 1 kcal/mol  (addition)
5. O=CCCNO; ΔE = -18 ± 1 kcal/mol, activation energy 42 ± 1 kcal/mol  (addition)
6. CC(C=O)ON; ΔE = -16 ± 1 kcal/mol, activation energy 46 ± 1 kcal/mol  (addition)
7. NOCCC=O; ΔE = -15 ± 1 kcal/mol, activation energy 46 ± 1 kcal/mol  (addition)

N[Si@@H]1CO[C@@H](F)N(F)O1
1. N[Si@@H](F)CO[C@@H](F)N=O; ΔE = -38 ± 1 kcal/mol, activation energy 20 ± 1 kcal/mol
2. C[Si@@]1(N)O[C@@H](F)N(F)O1; ΔE = -57 ± 1 kcal/mol, activation energy 50 ± 1 kcal/mol
3. F.N[SiH]1COC(F)=NO1; ΔE = -33 ± 1 kcal/mol, activation energy 52 ± 1 kcal/mol  (loss of hydrogen fluoride)
4. N[Si@]1(O)CO[C@@H](F)N1F; ΔE = -59 ± 1 kcal/mol, activation energy 72 ± 1 kcal/mol
5. N[Si@@H]1CO[C@](F)(NF)O1; ΔE = -41 ± 1 kcal/mol, activation energy 89 ± 1 kcal/mol

N=C/N=N/[C@@H]1C[C@@H]1N=O
1. N=C/N=N/C1C/C1=N\O; ΔE = -1 ± 1 kcal/mol, activation energy 65 ± 1 kcal/mol  ([1,3] hydrogen shift)
2. N=CN/N=C1/CC1N=O; ΔE = 6 ± 1 kcal/mol, activation energy 66 ± 1 kcal/mol  ([1,3] hydrogen shift)

CC#C/C=C/C=O
1. CC#CC1C=CO1; ΔE = 32 ± 1 kcal/mol, activation energy 52 ± 1 kcal/mol  (ring closure (ring of 4))
2. CC#CC=C=CO; ΔE = 27 ± 1 kcal/mol, activation energy 73 ± 1 kcal/mol  ([1,3] hydrogen shift)
3. CC#CCC=C=O; ΔE = 6 ± 1 kcal/mol, activation energy 73 ± 1 kcal/mol  ([1,3] hydrogen shift)
4. O=C/C=C/C1=CC1; ΔE = 23 ± 1 kcal/mol, activation energy 74 ± 1 kcal/mol
5. C=C=C=CCC=O; ΔE = 17 ± 1 kcal/mol, activation energy 76 ± 1 kcal/mol  ([1,5] hydrogen shift)
6. C=CC#CC.[C-]#[O+]; ΔE = 4 ± 1 kcal/mol, activation energy 81 ± 2 kcal/mol  (loss of carbon monoxide)
7. C#CC#CC.C=O; ΔE = 45 ± 1 kcal/mol, activation energy 95 ± 1 kcal/mol  (loss of formaldehyde)

C#[N+][O-].NCc1ccncc1
1. NC(/C=N\O)c1ccncc1; ΔE = -34 ± 1 kcal/mol, activation energy 50 ± 2 kcal/mol  (addition)

C=C/C=C/OC.O=C/C=C/Cl
1. CO[C@@H]1C=CC[C@@H](Cl)[C@@H]1C=O; ΔE = -39 ± 1 kcal/mol, activation energy 17 ± 1 kcal/mol  ([4+2] cycloaddition)
2. CO[C@@H]1C=CC[C@H](Cl)[C@H]1C=O; ΔE = -39 ± 1 kcal/mol, activation energy 17 ± 1 kcal/mol  ([4+2] cycloaddition)
3. CO[C@@H]1C=CC[C@H](C=O)[C@H]1Cl; ΔE = -39 ± 1 kcal/mol, activation energy 20 ± 1 kcal/mol  ([4+2] cycloaddition)

C=[O+][O-].N#Cc1ccc(/C=C\C=O)cc1
1. N#Cc1ccc([C@@H]2COO[C@@H]2C=O)cc1; ΔE = -60 ± 1 kcal/mol, activation energy 0 ± 1 kcal/mol  ([3+2] cycloaddition)
2. N#CC1=C[C@@H]2OOC[C@]2(/C=C\C=O)C=C1; ΔE = -27 ± 1 kcal/mol, activation energy 10 ± 1 kcal/mol  ([3+2] cycloaddition)

CN.COO
1. CO.C[NH2+][O-]; ΔE = -5 ± 1 kcal/mol, activation energy 39 ± 1 kcal/mol